Lowest calculated barriers found (gas phase, electronic energies; products apart; from a machine-learned potential)

**CO/C(=N/O)N(C)O**
* C/N=C(/N=O)OC.O, Ea = 1.59 ± 0.09 eV   reaction energy -0.17 ± 0.09 eV  (loss of water)
* C/N=C(\N=O)OC.O, Ea = 2.02 ± 0.09 eV   reaction energy -0.32 ± 0.09 eV  (loss of water)
* CN(O)C(=O)N(C)O, Ea = 2.50 ± 0.02 eV   reaction energy -0.76 ± 0.02 eV  ([1,3] shift of a group)
* C=N/C(=N\O)OC.O, Ea = 2.77 ± 0.02 eV   reaction energy -1.01 ± 0.02 eV  (loss of water)
* C.CO/C(N=O)=N\O, Ea = 3.08 ± 0.09 eV   reaction energy +1.12 ± 0.03 eV  (loss of methane)